Calculated reactions and barriers (electronic energies, gas phase; reactants and products apart; closed-shell steps only; machine-learned potential)

C[NH:1]/C(=C(/O)Cl)[SH:2] → C[NH2+:1]/C(=C(/O)Cl)[S-:2] ([1,3] hydrogen shift): broken S2–H3; formed N1–H3; barrier 28.5 ± 0.5 kcal/mol, ΔE = +9.9 ± 0.5 kcal/mol

CN/C(S)=[C:1](/[OH:2])[Cl:3] → CNC(S)=[C:1]=[O:2].[ClH:3] (loss of hydrogen chloride): broken C1–Cl3, O2–H4; formed Cl3–H4; barrier 52.2 ± 0.5 kcal/mol, ΔE = +16.9 ± 0.5 kcal/mol

CN/[C:1]([SH:2])=[C:3](/O)[Cl:4] → CN/[C:1](=[C:3](/O)[SH:2])[Cl:4] (rearrangement): broken C1–S2, C3–Cl4; formed C1–Cl4, S2–C3; barrier 77.1 ± 0.5 kcal/mol, ΔE = +0.6 ± 0.5 kcal/mol

C[C@H](CN)C[C@@:1](C)([NH2:2])[F:3] → CC(CN)C[C:1](C)=[NH:2].[FH:3] (loss of hydrogen fluoride): broken C1–F3, N2–H4; formed F3–H4; barrier 38.7 ± 0.6 kcal/mol, ΔE = +13.8 ± 0.6 kcal/mol

C[C@](N)(F)C[C@H:1](C)[CH2:2][NH2:3] → CC(N)(F)C[C:1](C)=[CH2:2].[NH3:3] (loss of ammonia): broken C1–H4, C2–N3; formed N3–H4; barrier 73.5 ± 0.7 kcal/mol, ΔE = +9.9 ± 0.6 kcal/mol

C[C@H](CN)C[C@@:1](F)([CH3:2])[NH2:3] → CC(CN)C[C:1](F)=[NH:3].[CH4:2] (loss of methane): broken C1–C2, N3–H4; formed C2–H4; barrier 98.0 ± 2.1 kcal/mol, ΔE = +13.3 ± 0.6 kcal/mol

C[C@H](CN)[CH2:1][C@:2](C)(F)[NH2:3] → CC(CN)[CH3:1].C[C:2](F)=[NH:3] (fragmentation): broken C1–C2, N3–H4; formed C1–H4; barrier 102.9 ± 0.6 kcal/mol, ΔE = +15.9 ± 0.6 kcal/mol

C[C@](N)(F)C[C@H:1](C)[CH2:2][NH2:3] → CC(N)(F)C[CH2:1]C.[CH2:2]=[NH:3] (fragmentation): broken C1–C2, N3–H4; formed C1–H4; barrier 106.6 ± 0.7 kcal/mol, ΔE = +20.6 ± 0.6 kcal/mol

C[C@](N)(F)[CH2:3][C@H:1](C)[CH2:2]N → C/[CH:1]=[CH:2]/N.CC(N)(F)[CH3:3] (fragmentation): broken C1–C3, C2–H4; formed C3–H4; barrier 112.1 ± 0.7 kcal/mol, ΔE = +16.0 ± 0.6 kcal/mol

C#C[CH:2](C#[CH:1])[O:3][CH2:4]Br → Br[CH:4]=[O:3].C#C[CH:2]=C=[CH2:1] (fragmentation): broken C2–O3, C4–H5; formed C1–H5; barrier 42.8 ± 0.6 kcal/mol, ΔE = -6.4 ± 0.6 kcal/mol

C#C[CH:2](C#[CH:1])[O:3][CH2:4][Br:5] → C#C[CH:2]=C=[CH:1][Br:5].[O:3]=[CH2:4] (loss of formaldehyde): broken C2–O3, C4–Br5; formed C1–Br5; barrier 43.8 ± 0.6 kcal/mol, ΔE = +6.9 ± 0.6 kcal/mol

C#C[CH:1](C#C)[O:2][CH2:3][Br:4] → C#C[CH:1](C#C)[Br:4].[O:2]=[CH2:3] (loss of formaldehyde): broken C1–O2, C3–Br4; formed C1–Br4; barrier 59.2 ± 2.1 kcal/mol, ΔE = +13.3 ± 0.6 kcal/mol

C#C[CH:2](C#[CH:1])[O:3]CBr → C#C[CH:2]=C=[CH:1][O:3]CBr ([1,3] shift of a group): broken C2–O3; formed C1–O3; barrier 64.8 ± 0.6 kcal/mol, ΔE = -4.7 ± 0.6 kcal/mol

CC(=O)/[CH:1]=C(/[O-])[CH2:2]C#N → CC(=O)[CH2:1]/C([O-])=[CH:2]/C#N ([1,3] hydrogen shift): broken C2–H3; formed C1–H3; barrier 57.9 ± 0.6 kcal/mol, ΔE = +3.0 ± 0.6 kcal/mol

BrCC([CH3:3])=[O:4].Cl[C:1]1=[N:2]NC1 → Cl[C:1]1([O:4]C(CBr)=[CH2:3])CN[NH:2]1 (addition): broken C3–H5; formed C1–O4, N2–H5; barrier 33.2 ± 0.7 kcal/mol, ΔE = +1.0 ± 0.7 kcal/mol

C[C:3](CBr)=[O:4].ClC1=[N:1]N[CH2:2]1 → C[C:3](CBr)([N:1]1N[CH:2]=C1Cl)[OH:4] (addition): broken C2–H5; formed N1–C3, H5–O4; barrier 35.0 ± 0.7 kcal/mol, ΔE = -5.8 ± 0.7 kcal/mol

C[C:3](CBr)=[O:4].Cl[C:1]1=N[NH:2]C1 → C[C@@H:3](CBr)[O:4][C@:1]1(Cl)C[N:2]=N1 (addition): broken N2–H5; formed C1–O4, H5–C3; barrier 43.0 ± 0.8 kcal/mol, ΔE = -9.1 ± 0.7 kcal/mol

C[C:2](=O)[CH2:3]Br.ClC1=N[NH:1]C1 → Br[CH3:3].C[C:2](=O)[N:1]1CC(Cl)=N1 (exchange): broken N1–H4, C2–C3; formed N1–C2, H4–C3; barrier 55.5 ± 0.7 kcal/mol, ΔE = -12.4 ± 0.7 kcal/mol

C=C(O)[C@@H](C)[S:1][C@@:2](C)(CF)[SH:3] → C=C(O)C(C)[SH:1].C[C:2](CF)=[S:3] (fragmentation): broken S1–C2, S3–H4; formed S1–H4; barrier 41.5 ± 0.8 kcal/mol, ΔE = +19.7 ± 0.8 kcal/mol

C[C@H](S[C@@](C)(S)CF)C(=[CH2:1])[OH:2] → C[C@H](S[C@@](C)(S)CF)C([CH3:1])=[O:2] ([1,3] hydrogen shift): broken O2–H3; formed C1–H3; barrier 58.5 ± 0.8 kcal/mol, ΔE = -10.2 ± 0.8 kcal/mol

C=C(O)[C@H](C)S[C@@:1](C)([SH:2])[CH2:3]F → C=C(O)C(C)S/[C:1](C)=[CH:3]\F.[SH2:2] (loss of hydrogen sulfide): broken C1–S2, C3–H4; formed S2–H4; barrier 71.6 ± 2.2 kcal/mol, ΔE = +19.4 ± 0.8 kcal/mol

C=[C:1]([OH:2])[C@H:3](C)S[C@@](C)(S)CF → C=[C:1]=[C:3](C)SC(C)(S)CF.[OH2:2] (loss of water): broken C1–O2, C3–H4; formed O2–H4; barrier 76.6 ± 0.8 kcal/mol, ΔE = +28.9 ± 0.8 kcal/mol

C=[C:1]([OH:2])[C@H:3](C)S[C@@](C)(S)CF → C=[C:1]=[O:2].CC(S)(CF)S[CH2:3]C (loss of ketene): broken C1–C3, O2–H4; formed C3–H4; barrier 96.4 ± 0.8 kcal/mol, ΔE = +19.2 ± 0.8 kcal/mol

N[C:1]1(N=[O:2])OC[CH2:3][O:4]1 → N/[C:1](=N/[OH:2])OC[CH:3]=[O:4] (rearrangement): broken C1–O4, C3–H5; formed O2–H5; barrier 43.3 ± 0.6 kcal/mol, ΔE = -10.9 ± 0.6 kcal/mol

O=[N:3][C:2]1([NH2:1])OCCO1 → C1CO[C:2](=[NH:1])O1.O=[NH:3] (fragmentation): broken N1–H4, C2–N3; formed N3–H4; barrier 44.2 ± 0.6 kcal/mol, ΔE = +17.1 ± 0.6 kcal/mol

C1COC([NH2:1])([N:2]=[O:3])O1 → C1COC2(O1)[NH:1][N:2]2[OH:3] (rearrangement): broken N1–H4; formed N1–N2, O3–H4; barrier 57.4 ± 2.1 kcal/mol, ΔE = +24.3 ± 0.6 kcal/mol

O=N[C:2]1([NH2:1])OCC[O:3]1 → O=N[C:2](OCC[OH:3])=[NH:1] (rearrangement): broken N1–H4, C2–O3; formed O3–H4; barrier 61.1 ± 0.6 kcal/mol, ΔE = +8.9 ± 0.6 kcal/mol

N[C:1]1(N=[O:2])O[CH2:5][CH2:4][O:3]1 → N[C:1]1=N[O:2][CH2:5]O1.[O:3]=[CH2:4] (loss of formaldehyde): broken C1–O3, C4–C5; formed O2–C5; barrier 67.0 ± 0.6 kcal/mol, ΔE = +4.6 ± 0.6 kcal/mol

N[C:1]1(N=O)[O:2]C[CH2:3][O:4]1 → C1[O:2][CH2:3]1.N[C:1](N=O)=[O:4] (fragmentation): broken C1–O2, C3–O4; formed O2–C3; barrier 74.0 ± 0.8 kcal/mol, ΔE = +25.5 ± 0.6 kcal/mol

O=C=C=[C:1]1C2=C[P:2]21 → O=C=C=[C:1]=C1C=[P:2]1 (ring opening): broken C1–P2; barrier 1.2 ± 2.1 kcal/mol, ΔE = -24.9 ± 2.1 kcal/mol

O=C=C=[C:1]1[C:2]2=[CH:3][P:4]12 → O=C=C=[C:1]=[P:4][C:2]#[CH:3] (rearrangement): broken C1–C2, C3–P4; barrier 11.8 ± 2.1 kcal/mol, ΔE = -32.1 ± 2.1 kcal/mol

C/C=C/[C:1](CO)([OH:2])[O:3]C → C/C=C/[C:1](CO)=[O:2].C[OH:3] (loss of methanol): broken C1–O3, O2–H4; formed O3–H4; barrier 46.2 ± 0.4 kcal/mol, ΔE = +10.0 ± 0.4 kcal/mol

COC(O)(C[OH:3])/[CH:2]=[CH:1]/C → CO[C@@]1(O)C[O:3][C@H:1](C)[CH2:2]1 (rearrangement): broken O3–H4; formed C1–O3, C2–H4; barrier 73.6 ± 0.4 kcal/mol, ΔE = -6.2 ± 0.4 kcal/mol

C/C=[CH:1]/[C:2](CO)(OC)[OH:3] → CC=[C:1]=[C:2](CO)OC.[OH2:3] (loss of water): broken C1–H4, C2–O3; formed O3–H4; barrier 78.1 ± 0.4 kcal/mol, ΔE = +33.6 ± 0.4 kcal/mol

COC(O)(C[OH:3])/[CH:2]=[CH:1]/C → CO[C@@]1(O)C[O:3][C@@H:2]1[CH2:1]C (rearrangement): broken O3–H4; formed C1–H4, C2–O3; barrier 78.6 ± 0.4 kcal/mol, ΔE = +11.9 ± 0.4 kcal/mol

C/C=[CH:1]/[C:2](CO)(OC)[OH:3] → CC=[CH2:1].CO[C:2](CO)=[O:3] (loss of propene): broken C1–C2, O3–H4; formed C1–H4; barrier 79.9 ± 0.4 kcal/mol, ΔE = +1.7 ± 0.4 kcal/mol

CC(=O)/C(=C(/C#[CH:1])CS)[OH:2] → CC(=O)C(C(=C=[CH2:1])CS)=[O:2] ([1,5] hydrogen shift): broken O2–H3; formed C1–H3; barrier 38.2 ± 0.7 kcal/mol, ΔE = -4.8 ± 0.7 kcal/mol

CC(=O)/[C:3](O)=C(/C#[CH:1])C[SH:2] → CC(=O)[C:3]1(O)C(=C=[CH2:1])C[S:2]1 (rearrangement): broken S2–H4; formed C1–H4, S2–C3; barrier 47.2 ± 2.1 kcal/mol, ΔE = +0.8 ± 0.7 kcal/mol

CC(=O)/C(O)=[C:2](/C#[CH:1])[CH2:3][SH:4] → CC(=O)C(O)=[C:2]=C=[CH2:1].[CH2:3]=[S:4] (fragmentation): broken C2–C3, S4–H5; formed C1–H5; barrier 54.7 ± 0.7 kcal/mol, ΔE = +33.9 ± 0.7 kcal/mol

CC(=O)/[C:3](O)=C(/C#[CH:1])C[SH:2] → CC(=O)[CH:3](O)C1=C=[CH:1][S:2]C1 (rearrangement): broken S2–H4; formed C1–S2, C3–H4; barrier 71.2 ± 0.7 kcal/mol, ΔE = +21.4 ± 0.7 kcal/mol

C(=N[OH:1])=[S:2].CNCC[N:3]=[NH:4] → CNCC[NH:3][NH:4][S+:2]=C=N[O-:1] (addition): broken O1–H5; formed S2–N4, H5–N3; barrier 14.8 ± 0.7 kcal/mol, ΔE = +1.9 ± 0.7 kcal/mol

CNC[CH2:3]N=[NH:4].ON=[C:1]=[S:2] → CNC/[CH:3]=N/[NH:4][S:2]/[CH:1]=N\O (addition): broken C3–H5; formed C1–H5, S2–N4; barrier 38.4 ± 0.7 kcal/mol, ΔE = -17.3 ± 0.7 kcal/mol

C[N:1]1[C@@H:2]2[C:3](C)(C)[C@:4]12C → C/[N:1]=[C:4](/C)[CH:2]=[C:3](C)C (rearrangement): broken N1–C2, C3–C4; barrier 41.7 ± 0.6 kcal/mol, ΔE = -44.7 ± 0.6 kcal/mol

CN1[C@@H:1]2C(C)(C)[C@:2]12C → CN1[C:1]C(C)(C)[CH:2]1C (rearrangement): broken C1–C2, C1–H3; formed C2–H3; barrier 48.7 ± 0.6 kcal/mol, ΔE = -5.1 ± 0.6 kcal/mol

CC1(C)[C@H]2[N:1](C)[C@:2]21[CH3:3] → CC1(C)C([NH:1]C)[C:2]1=[CH2:3] (rearrangement): broken N1–C2, C3–H4; formed N1–H4; barrier 73.8 ± 0.6 kcal/mol, ΔE = -16.0 ± 0.6 kcal/mol

CC1(C)[C@@]2(C)[N:2]([CH3:1])[C@@H:3]12 → CC1(C)C(C)([N:2]=[CH2:1])[CH2:3]1 (rearrangement): broken C1–H4, N2–C3; formed C3–H4; barrier 75.4 ± 0.6 kcal/mol, ΔE = -33.2 ± 0.6 kcal/mol